Calculated reaction path (electronic energies, gas phase; ±5 kJ/mol)

CC(=O)C1CCO1 → C=CC(C)=O.C=O (retro-[2+2] cycloaddition)

15
reactant, positions in Å
C 0.62 -1.14 -1.10
C 1.44 -1.31 0.19
O 1.11 0.04 0.63
C 0.29 0.25 -0.54
C -1.17 0.49 -0.17
C -1.42 1.44 0.97
O -2.06 -0.04 -0.80
H 1.20 -1.13 -2.01
H -0.25 -1.78 -1.21
H 2.51 -1.43 0.06
H 1.06 -2.05 0.89
H 0.64 1.10 -1.13
H -0.82 1.15 1.83
H -1.09 2.44 0.68
H -2.47 1.45 1.21

15
transition state, 238 kJ/mol above the reactant
C 0.75 -0.82 -1.20
C 1.40 -1.42 0.05
O 2.02 -0.40 0.73
C 0.12 0.42 -0.66
C -1.06 0.30 0.16
C -1.61 1.52 0.85
O -1.57 -0.81 0.33
H 1.51 -0.57 -1.95
H 0.01 -1.49 -1.63
H 2.12 -2.24 -0.09
H 0.58 -1.83 0.66
H 0.56 1.39 -0.84
H -1.30 1.51 1.89
H -1.25 2.44 0.39
H -2.70 1.49 0.81

15
product, 22 kJ/mol relative to the reactant
C 1.28 0.55 -1.31
C 1.05 -2.77 0.57
O 2.17 -2.60 0.14
C 0.24 1.21 -0.78
C -0.76 0.52 0.07
C -1.86 1.37 0.64
O -0.70 -0.67 0.31
H 2.00 1.06 -1.93
H 1.42 -0.50 -1.13
H 0.26 -3.22 -0.05
H 0.78 -2.51 1.60
H 0.10 2.26 -0.96
H -1.44 2.17 1.25
H -2.41 1.86 -0.17
H -2.54 0.76 1.23

Bond lengths, start to saddle to product (Å; atoms in order): C1–C2 1.53, 1.53, 3.83; O3–C4 1.45, 2.49, 4.36